Calculated barriers (electronic energies, gas phase; closed-shell steps only; machine-learned potential, ±0.02 eV)

Reactant: CO[C@@H](C)[C@@H]1SC(C)=C[C@H]1O
Product: COC(C)C1[SH+]C(C)=C[C-]1O
Barrier: 2.82 eV

Reactant: CO[C@@H](C)[C@@H]1SC(C)=C[C@H]1O
Product: COC(C)CS/C(C)=C\C=O
Barrier: 3.90 eV

Reactant: N#CCC1CCN=N1
Product: C1=CN=NC1.C=C=N
Barrier: 2.95 eV

Reactant: N#CCC1CCN=N1
Product: C=C=NN1CCC=N1
Barrier: 2.97 eV

Reactant: N#CCC1CCN=N1
Product: N#CC[C-]1CCN=[NH+]1
Barrier: 2.98 eV

Reactant: N#CCC1CCN=N1
Product: N=C1CC2CC=NN12
Barrier: 3.18 eV

Reactant: N#CCC1CCN=N1
Product: N=C=CC1CCN=N1
Barrier: 3.97 eV